Computed reactions and barriers (gas phase, electronic energies; reactants and products apart; closed-shell steps only; from a machine-learned potential)

reactant: N#C[CH2:1][S:2][Cl:3]
product: N#C[CH:1]=[S:2].[ClH:3]
bonds: broken C1–H4, S2–Cl3; formed Cl3–H4
reaction energy: 15.4 ± 0.4 kcal/mol
barrier: 60.6 ± 0.3 kcal/mol

reactant: N#C[CH2:1][S:2]Cl
product: N#C[CH-:1][SH+:2]Cl
bonds: broken C1–H3; formed S2–H3
reaction energy: 29.6 ± 0.3 kcal/mol
barrier: 61.1 ± 0.4 kcal/mol


reactant: C(=[NH:1])[SH:2].CO[CH:4]=[CH2:3]
product: CO[CH:4]([NH:1]C=[S:2])[CH3:3]
bonds: broken S2–H5; formed N1–C4, H5–C3
reaction energy: -33.7 ± 0.5 kcal/mol
barrier: 19.1 ± 0.5 kcal/mol

reactant: CO[CH:3]=[CH2:2].N=C[SH:1]
product: CO[CH:3]([S:1]C=N)[CH3:2]
bonds: broken S1–H4; formed S1–C3, H4–C2
reaction energy: -21.7 ± 0.5 kcal/mol
barrier: 33.6 ± 0.5 kcal/mol

reactant: C(=[NH:1])[SH:2].CO[CH:4]=[CH2:3]
product: CO[CH2:4][CH2:3][NH:1]C=[S:2]
bonds: broken S2–H5; formed N1–C3, H5–C4
reaction energy: -27.1 ± 0.5 kcal/mol
barrier: 35.6 ± 0.5 kcal/mol

reactant: CO[CH:3]=[CH2:2].SC=[NH:1]
product: CO[CH:3](/[N:1]=C/S)[CH3:2]
bonds: broken N1–H4; formed N1–C3, H4–C2
reaction energy: -22.7 ± 0.5 kcal/mol
barrier: 50.1 ± 0.5 kcal/mol


reactant: FC1(Cl)[NH:3][O:4]1.OC(CCl)[C:2]#[CH:1]
product: O[C@H](CCl)[C:2]1=[CH:1][NH:3][C@@](F)(Cl)[O:4]1
bonds: broken N3–O4; formed C1–N3, C2–O4
reaction energy: -95.3 ± 0.8 kcal/mol
barrier: 40.1 ± 2.2 kcal/mol

reactant: F[C:2]1(Cl)[NH:3][O:4]1.OC(C#[CH:1])CCl
product: F[C:2](Cl)=[O:4].OC(C#[C:1][NH2:3])CCl
bonds: broken C1–H5, C2–N3, N3–O4; formed C1–N3, H5–N3
reaction energy: -60.5 ± 0.8 kcal/mol
barrier: 45.9 ± 0.8 kcal/mol


reactant: C/N=[C:1](\[F:2])[BH:3]OC/C=C/N
product: C[N+]#[C-:1].N/C=C/CO[BH:3][F:2]
bonds: broken C1–F2, C1–B3; formed F2–B3
reaction energy: -15.9 ± 0.7 kcal/mol
barrier: 16.8 ± 0.7 kcal/mol

reactant: C/N=C(\F)BOC/[CH:1]=C/[NH2:2]
product: C/N=C(\F)BOC[CH2:1]C=[NH:2]
bonds: broken N2–H3; formed C1–H3
reaction energy: -1.3 ± 0.7 kcal/mol
barrier: 65.6 ± 0.7 kcal/mol


reactant: CSC[NH:1]/C=C\C=[O:2]
product: CSC/[N:1]=C/C=C\[OH:2]
bonds: broken N1–H3; formed O2–H3
reaction energy: 4.4 ± 0.6 kcal/mol
barrier: 8.3 ± 0.6 kcal/mol

reactant: CS[CH2:1][NH:2]/C=C\C=[O:3]
product: CS[CH2:1][O:3]/C=C\C=[NH:2]
bonds: broken C1–N2; formed C1–O3
reaction energy: 20.4 ± 0.6 kcal/mol
barrier: 55.9 ± 0.6 kcal/mol

reactant: O=C/C=C\N[CH2:3][S:2][CH3:1]
product: O=C/C=C\N[CH3:3].[CH2:1]=[S:2]
bonds: broken C1–H4, S2–C3; formed C3–H4
reaction energy: 27.1 ± 0.6 kcal/mol
barrier: 64.2 ± 0.6 kcal/mol


reactant: N#C[CH:1]=[NH:2].O[OH:3]
product: N#C[C:1][NH2:2].O[OH:3]
bonds: broken C1–H4, O3–H5; formed N2–H5, H4–O3
reaction energy: 28.2 ± 0.4 kcal/mol
barrier: 35.6 ± 0.4 kcal/mol

reactant: N=C[C:1]#[N:2].O[OH:3]
product: N=C[C:1](=[NH:2])[O:3]O
bonds: broken O3–H4; formed C1–O3, N2–H4
reaction energy: -18.1 ± 0.4 kcal/mol
barrier: 46.2 ± 0.4 kcal/mol


reactant: N#C[C@:3]1([CH3:4])O[C@@:2]1(F)N=[CH2:1]
product: N#C[C:3](O/[C:2](F)=N\[CH3:1])=[CH2:4]
bonds: broken C2–C3, C4–H5; formed C1–H5
reaction energy: -4.9 ± 0.6 kcal/mol
barrier: 44.0 ± 0.6 kcal/mol

reactant: C=N[C@:1]1(F)O[C@@:2]1(C)C#N
product: C=N/[C:1](F)=[O+]/[C-:2](C)C#N
bonds: broken C1–C2
reaction energy: 35.8 ± 2.1 kcal/mol
barrier: 47.9 ± 2.1 kcal/mol

reactant: C=N[C@]1(F)[O:1][C@:2]1(C#N)[CH3:3]
product: C=NC(F)([OH:1])[C:2](C#N)=[CH2:3]
bonds: broken O1–C2, C3–H4; formed O1–H4
reaction energy: -16.6 ± 0.6 kcal/mol
barrier: 60.2 ± 0.6 kcal/mol


reactant: C=C=C(Br)[CH2:3][NH2:4].O=c1n2osscc2[o:2][s:1]1
product: C=C=C(Br)[CH:3]=[NH:4].O=C(n1osscc1[OH:2])[SH:1]
bonds: broken S1–O2, C3–H5, N4–H6; formed S1–H5, O2–H6
reaction energy: -13.9 ± 1.1 kcal/mol
barrier: 28.1 ± 1.1 kcal/mol